[R]C=CC=O with ammonia (addition): calculated barriers for 5 substituents R (electronic energies, gas phase; relative to separate molecules; lowest routes found; ±0.6 kcal/mol)

R = carboxymethyl: N.O=C/C=C/CC(=O)O → NC(C=O)CCC(=O)O

| R | barrier (kcal/mol) | reaction energy (kcal/mol) |
|---|---|---|
| formyl | 40.4 | -11.8 |
| difluoromethyl | 45.5 | -17.3 |
| carboxymethyl | 49.1 | -13.7 |
| H | 52.2 | -15.0 |
| allyl | 54.5 | -12.6 |